Computed reactions, easiest found (electronic energies, gas phase; products apart, ions in contact; from a machine-learned potential)

From CCC(=O)C(=N)C(=S)Br

| product | barrier (kcal/mol) | reaction energy (kcal/mol) | kind |
|---|---|---|---|
| C/C=C(\[O-])C(=[NH2+])C(=S)Br | 50 ± 1 | 20 ± 2 | [1,4] hydrogen shift |
| CCC(=O)C1(Br)SC1=N | 54 ± 1 | 6 ± 1 |  |
| CCC(=O)C#N.S[C]Br | 55 ± 1 | 55 ± 1 |  |
| CC=C=O.N=C=C(S)Br | 58 ± 1 | 42 ± 1 |  |
| C/C=C1\OC(S)(Br)C1=N | 64 ± 1 | 19 ± 1 |  |

From C/[C-]=C(/N)C#N

| product | barrier (kcal/mol) | reaction energy (kcal/mol) | kind |
|---|---|---|---|
| CC#CN.[C-]#N | 21 ± 1 | -3 ± 1 | dissociation |
| C/C=C(/[NH-])C#N | 33 ± 1 | -22 ± 1 | [1,3] hydrogen shift |

From C=C(C)[C@H]1[C@H](C)[C@H]1S

| product | barrier (kcal/mol) | reaction energy (kcal/mol) | kind |
|---|---|---|---|
| CC(C)=CC(C)C=S | 20 ± 1 | -8 ± 1 |  |
| C=C(C)C(C=S)CC | 57 ± 1 | -7 ± 1 |  |